Calculated relative energies of isomers, kcal/mol (electronic energies, gas phase; best shapes found; from a machine-learned potential)

C/C=N/N=C\Cl  0.0
C=CN/N=C\Cl  4.5 ± 0.4
C/C=N/N[C]Cl  33.9 ± 0.4

---

CC#C/C(=N\C)C(C)O  0.0
C=CC(O)(C#CC)NC  13.9 ± 0.6
C=C=C=C(NC)C(C)O  14.6 ± 0.6
CC#C[C@@]1(NC)O[C@@H]1C  20.7 ± 0.6
CC#C[C-](NC)/[O+]=C\C  61.6 ± 2.1

---

C/C(CSC(N)=S)=N\O  0.0
C=C(C)N(O)SC(N)=S  21.7 ± 0.6
C=C(C)N(O)SC(=N)S  34.9 ± 0.6
C=C(C)N1OC(N)(S)S1  47.4 ± 0.6

---

CC/C=C(/C)C#CCN  0.0
C=C(C#CCN)CCC  2.6 ± 0.6
CCCC(C)=C=C1CN1  24.3 ± 0.6
C=[NH+][C-]=C=C(C)CCC  46.0 ± 0.6